Loss of carbon monoxide, calculated reaction energy (gas phase, electronic energies; products apart; closed-shell steps only; from a machine-learned potential, ±0.02 eV)

(reaction energy; eV)
- N#CNC=O → N=C=N.[C-]#[O+]: 0.40
- C[C@H]1C[C@@H](C)C(=O)[C@H]1N → CCCC(C)C=N.[C-]#[O+]: 0.81
- C[SiH2]C(=O)C(F)=C=O → C[SiH2]C(F)=C=O.[C-]#[O+]: -0.09
- C=C(/C=C/CC)CC=O → C=C(C)/C=C/CC.[C-]#[O+]: -0.04
- CN1C=C1C(=O)Cl → CN=C=CCl.[C-]#[O+]: -1.52
- O=C1SCC(S)(Cl)S1 → SC1(Cl)CSS1.[C-]#[O+]: 1.15